Loss of hydrogen fluoride, calculated barrier and reaction energy (gas phase, electronic energies; products apart; closed-shell steps only; ±3 kJ/mol)

barrier, reaction energy in kJ/mol
- CC(ON)/C(O)=C/CF → C=CC(=O)C(C)ON.F: 113, 15
- C=C(C)[C@H](O)[C@](N)(O)F → C=C(C)C(O)C(=N)O.F: 178, 43
- C[C@H]1OCC=C[C@]1(C)F → CC1=C(C)OCC=C1.F: 250, 43
- CC(CF)CP → C=C(C)CP.F: 263, 42
- C[C@H]1CCCC[C@@H]1F → CC1C=CCCC1.F: 264, 67
- CNP(F)/C(F)=N/N1N=CN1 → C/N=P/C(F)=N/N1N=CN1.F: 265, 186